Computed reactions, easiest found (gas phase, no zero-point energy; products in contact; ±0.5 kcal/mol)

Start: N=C([O-])CF
* F.[O-]C1=NC1, ΔE = 8 kcal/mol   barrier 46 kcal/mol
* [NH-]/C(O)=C\F, ΔE = 32 kcal/mol   barrier 54 kcal/mol
* N/C([O-])=C/F, ΔE = 20 kcal/mol   barrier 54 kcal/mol
* [O-]/C=N\CF, ΔE = 0 kcal/mol   barrier 99 kcal/mol